Easiest reactions found, calculated (gas phase, no zero-point energy; reactants and products apart; closed-shell steps only; machine-learned potential)

# CC#CN1CO1.O=CCC(O)O
→ CC1=C=NCOC(CC(O)O)O1: ΔE = -59 ± 1 kcal/mol   activation energy 7 ± 1 kcal/mol
→ C/C=C(/OC(O)CC=O)N1CO1: ΔE = -37 ± 1 kcal/mol   activation energy 55 ± 1 kcal/mol

* * *

# CC(=O)COC=C=O
→ C=C(C)OC(=O)C=O: ΔE = -24 ± 1 kcal/mol   activation energy 32 ± 1 kcal/mol
→ CC1=COCC(=O)O1: ΔE = -31 ± 1 kcal/mol   activation energy 41 ± 1 kcal/mol
→ C=C1COC(C=O)O1: ΔE = -10 ± 1 kcal/mol   activation energy 58 ± 1 kcal/mol
→ O=C1COCC(=O)C1: ΔE = -32 ± 1 kcal/mol   activation energy 60 ± 1 kcal/mol
→ C#CO.CC(=O)C=O: ΔE = 28 ± 1 kcal/mol   activation energy 63 ± 1 kcal/mol
→ C/C(O)=C\OC=C=O: ΔE = 12 ± 1 kcal/mol   activation energy 69 ± 1 kcal/mol
→ C=C(O)COC=C=O: ΔE = 12 ± 1 kcal/mol   activation energy 72 ± 1 kcal/mol

* * *

# C=CC(=C)C(=C)OC
→ C=CC1=C(OC)CC1: ΔE = 4 ± 1 kcal/mol   activation energy 42 ± 1 kcal/mol
→ C=C1OCC(C)C1=C: ΔE = -20 ± 1 kcal/mol   activation energy 63 ± 2 kcal/mol
→ C#CC(=C)C=C.CO: ΔE = 32 ± 1 kcal/mol   activation energy 81 ± 1 kcal/mol

* * *

# NC1=NN1.NC1OC1=C=S
→ NC1=NN1/C(S)=C1/OC1N: ΔE = -31 ± 1 kcal/mol   activation energy -3 ± 1 kcal/mol

* * *

# NSC1=NC1.O=C1NSCO1
→ NSC1(OC2=NSCO2)CN1: ΔE = -8 ± 1 kcal/mol   activation energy 20 ± 1 kcal/mol
→ O=C(NSCO)NSC1=NC1: ΔE = -15 ± 1 kcal/mol   activation energy 45 ± 1 kcal/mol

* * *

# C=C(Cl)C(O)(/C=C/N)CC
→ C/C(Cl)=C(O)/C=C/N.C=C: ΔE = 20 ± 1 kcal/mol   activation energy 60 ± 1 kcal/mol
→ CC[C@@]1(O)[C@@H](C=N)[C@@]1(C)Cl: ΔE = 4 ± 1 kcal/mol   activation energy 61 ± 1 kcal/mol
→ C=C.C=C(Cl)/C(O)=C\CN: ΔE = 30 ± 1 kcal/mol   activation energy 67 ± 1 kcal/mol
→ C=CCl.CCC(=O)/C=C/N: ΔE = 6 ± 1 kcal/mol   activation energy 69 ± 1 kcal/mol